Calculated relative energies of isomers, kcal/mol (gas phase, electronic energies; best shapes found; from a machine-learned potential, ±0.6 kcal/mol)

| isomer | energy |
|---|---|
| CC[C@@H](C(=N)Cl)[C@@H](C)Cl | 0.0 |
| CC[C@@H](C(=N)Cl)[C@H](C)Cl | 1.3 |
| CC/C(=C(\N)Cl)C(C)Cl | 6.1 |

| isomer | energy |
|---|---|
| C[C@@H]1CS[C@](C)(CO)N1 | 0.0 |
| C=C(CO)NC(C)CS | 16.7 |
| C/C(=C\O)NC(C)CS | 19.1 |
| C=CCSC(C)(N)CO | 19.7 |
| C/C=N\C(C)(CO)SC | 21.5 |

| isomer | energy |
|---|---|
| CC[C@H]1O[C@](C)(N)C[C@H]1C | 0.0 |
| CCC(OC(C)=N)C(C)C | 4.4 |
| CC[C@@H](O)[C@H](C)CC(C)=N | 7.3 |

| isomer | energy |
|---|---|
| C=C/C=C/SC | 0.0 |
| C=CC(=C)SC | 1.2 |
| C#CC(C)SC | 17.8 |
| C#CCCSC | 18.2 |
| C=C1CC1SC | 22.6 |
| CSCC1=CC1 | 36.3 |
| C1C[C@@H]2C[C@H]2S1 | 40.2 |

| isomer | energy |
|---|---|
| C/N=C/ON/C=N\N | 0.0 |
| CN1CONC1N=N | 5.4 |
| C=NCON/C=N\N | 10.7 |
| C=NCON/C=N/N | 12.1 |

| isomer | energy |
|---|---|
| C[C@@H]1N[C@H](C)C(=O)[C@H]1C=O | 0.0 |
| C[C@@H]1N[C@@H](C)[C@H](C=O)C1=O | 0.2 |
| C[C@H](N)C1=CO[C@@H](C)C1=O | 0.5 |
| C=CC(=O)[C@@H](C=O)[C@H](C)N | 14.7 |
| CC(N)/C=C/OCC=C=O | 35.6 |